Computed reactions and their energies (gas phase, electronic energies; closed-shell steps only; from a machine-learned potential, ±0.03 eV)

reaction, reaction energy (eV)
C=C1CO[C@@H]2C[C@]2(C)N1 >> CC1=N[C@@]2(C)C[C@H]2OC1  -0.28
C=C1CO[C@@H]2C[C@]2(C)N1 >> CC(=N)COC1C=C1C  1.16
C=C1CO[C@@H]2C[C@]2(C)N1 >> C=C1CCOCC(=C)N1  -0.36
C=C1CO[C@@H]2C[C@]2(C)N1 >> C=C1CO[C@@H]2[CH-][C@]2(C)[NH2+]1  3.04
C=C1CO[C@@H]2C[C@]2(C)N1 >> C=C(C)C1CC(=N)CO1  -0.67
C=C1CO[C@@H]2C[C@]2(C)N1 >> C=C(CO)NC1(C)C=C1  1.44
C=C1CO[C@@H]2C[C@]2(C)N1 >> C=C1COC(C)C(C)=N1  -0.83
C=C1CO[C@@H]2C[C@]2(C)N1 >> C=C(N)COC1CC1=C  1.11
C=C1CO[C@@H]2C[C@]2(C)N1 >> C=C=N[C@@]1(C)C[C@H]1[OH+][CH2-]  4.62